Computed reactions, easiest found (gas phase, electronic energies; products apart; closed-shell steps only)

C/N=C/CC1CO1

| product | barrier (eV) | reaction energy (eV) | kind |
|---|---|---|---|
| C/N=C/C=C/CO | 2.53 ± 0.02 | -0.60 ± 0.02 |  |
| C/N=C/CC(C)=O | 2.73 ± 0.09 | -1.23 ± 0.02 |  |
| C=CCO/C=N/C | 2.99 ± 0.02 | -0.51 ± 0.02 |  |
| C=C/C=N/C.C=O | 3.18 ± 0.02 | 0.27 ± 0.02 | loss of formaldehyde |

* * *

C/N=C(\CCC(C)=O)Oc1ccccc1

| product | barrier (eV) | reaction energy (eV) | kind |
|---|---|---|---|
| C=C=O.CC/C(=N\C)Oc1ccccc1 | 4.05 ± 0.05 | 1.27 ± 0.05 | loss of ketene |

* * *

ClC1(Br)B2NN21

| product | barrier (eV) | reaction energy (eV) | kind |
|---|---|---|---|
| N=B/N=C(/Cl)Br | 0.14 ± 0.02 | -4.40 ± 0.02 |  |
| N=B/N=C(\Cl)Br | 0.14 ± 0.02 | -4.38 ± 0.02 |  |
| ClC1=NNB1Br | 0.29 ± 0.02 | -3.34 ± 0.02 |  |
| ClB1NN=C1Br | 0.51 ± 0.02 | -3.47 ± 0.02 |  |

* * *

BN1CC1C(=C)O

| product | barrier (eV) | reaction energy (eV) | kind |
|---|---|---|---|
| C=C1OBN2CC12.[H][H] | 1.44 ± 0.02 | -0.39 ± 0.02 | loss of hydrogen |
| B=NC/C=C(/C)O | 1.82 ± 0.02 | -0.92 ± 0.02 |  |
| B[N+](=C)[CH-]C(=C)O | 1.98 ± 0.03 | 1.27 ± 0.09 | ring opening |
| [BH3-][N+]1=C(C(=C)O)C1 | 2.40 ± 0.02 | 1.52 ± 0.02 | [1,3] hydrogen shift |
| B=NC(C)C(=C)O | 2.45 ± 0.02 | -0.90 ± 0.02 |  |
| BN1CC1C(C)=O | 2.51 ± 0.02 | -0.50 ± 0.02 | [1,3] hydrogen shift |
| B=NCCC(=C)O | 2.59 ± 0.02 | -0.77 ± 0.02 |  |
| B/N=C\C=C(/C)O | 2.71 ± 0.09 | -0.93 ± 0.02 |  |